Loss of chloride: 4 computed examples (gas phase, electronic energies; relative to separate molecules; products in contact; closed-shell steps only; machine-learned potential)

(barrier, reaction energy; kcal/mol)
ClN1CC=CO1.N=C=C(Cl)CO → [Cl-].[NH+]#CC(Cl)CO.c1cnoc1: 39 ± 1, 5 ± 2
N=C([O-])C(Cl)CO → NC(=O)/C=C\O.[Cl-]: 57 ± 1, -31 ± 1
CCC#C/N=N\C(Cl)CCN → CCC#C[NH+]1N=CCCN1.[Cl-]: 59 ± 2, 45 ± 1
CCC1=NNC=C(Cl)C1 → CCc1ccc[nH+]n1.[Cl-]: 85 ± 1, 10 ± 1